[R]C=CC#N with methanol (addition): calculated barriers against R (gas phase, no zero-point energy; relative to separate molecules; closed-shell steps only; lowest routes found; from a machine-learned potential, ±0.6 kcal/mol)

R = hydroxymethyl: CO.N#C/C=C\CO → COC(=N)/C=C\CO

R,barrier relative to R = H / kcal/mol,reaction energy / kcal/mol
H,0.0,-14.0
cyano,0.8,-16.1
cyclobutyl,1.5,-9.3
isopropyl,2.6,-10.1
hydroxymethyl,3.3,-11.2
4-aminophenyl,4.1,-8.2
(R = H: 51.0 kcal/mol)